Computed reactions, easiest found (gas phase, electronic energies; reactants and products apart; ±4 kJ/mol)

Reactions of COC#CO.Clc1cccnc1
  COC=C=O.Clc1cccnc1   Ea = 56 kJ/mol, reaction energy -123 kJ/mol  (hydrogen shift, carried by another molecule)
  COC1=C(O)[C@]2(Cl)C=C[C@H]1N=C2   Ea = 115 kJ/mol, reaction energy -131 kJ/mol  ([4+2] cycloaddition)
  COC(=C=O)C1CC=NC=C1Cl   Ea = 121 kJ/mol, reaction energy -103 kJ/mol  (addition)
  COC(=C=O)[C@H]1N=CC=C[C@@H]1Cl   Ea = 125 kJ/mol, reaction energy -103 kJ/mol  (addition)
  COC1=C(O)N2C=CC1C(Cl)=C2   Ea = 178 kJ/mol, reaction energy -49 kJ/mol  ([4+2] cycloaddition)
  OC#COCC1(Cl)C=CCN=C1   Ea = 293 kJ/mol, reaction energy 30 kJ/mol  (addition)
  OC#COCC1N=CCC=C1Cl   Ea = 297 kJ/mol, reaction energy 18 kJ/mol  (addition)